Easiest reactions found, calculated (electronic energies, gas phase; products in contact; ±1.4 kJ/mol)

{
  "reactant": "C[C@H]1C[C@@]12C=CC=[O+]2",
  "reactions_kj_mol": [
    {
      "product": "CC1CC2=CC=C[O+]21",
      "reaction_energy": 113,
      "barrier": 115,
      "type": "[1,5] shift of a group"
    },
    {
      "product": "C=C.C=C1C=CC=[O+]1",
      "reaction_energy": 101,
      "barrier": 178,
      "type": "loss of ethylene"
    },
    {
      "product": "C[C@H]1CC2=C[C@@H]1C=[O+]2",
      "reaction_energy": 322,
      "barrier": 327,
      "type": "[1,3] shift of a group"
    }
  ]
}